Calculated reactions (gas phase, no zero-point energy; relative to separate molecules)

C=C(SC)N1CS1
1. C=C(SC)[N+](=C)[S-]; barrier 29.2 ± 0.5 kcal/mol
2. CSC1=NCSC1; barrier 40.3 ± 2.1 kcal/mol
3. C=S=NC(=C)SC; barrier 48.6 ± 0.6 kcal/mol
C=NCC#CN.CC#CN=S
1. C=NCC1=C(N)S/1=N/C#CC; barrier 0.9 ± 2.1 kcal/mol
2. C=NCC(=C=N)/C(=C/C)N=S; barrier 28.9 ± 2.2 kcal/mol
C[C@H]1OC(=S)[C@@H]1C
1. C/C=C/C.O=C=S; barrier 38.9 ± 0.5 kcal/mol